Loss of methanol, calculated (electronic energies, gas phase; products apart; closed-shell steps only)

barrier, reaction energy in kcal/mol
COC(C)(O)CC(C)=N → CC(=N)CC(C)=O.CO: 48.6 ± 0.6, 14.6 ± 0.6
COOCC1CCC1 → CO.O=CC1CCC1: 40.8 ± 2.0, -48.8 ± 0.3
COC(N)(F)C(=O)C(C)C → CC(C)C(=O)C(=N)F.CO: 60.4 ± 0.7, 19.2 ± 0.7
C=C[C@@H](OC)[C@H](C)NCl → C=C/C=C(/C)NCl.CO: 75.2 ± 0.6, 11.2 ± 0.6
C=C1CC(N)(OC)N=C1C → C=C1CC(=N)N=C1C.CO: 54.5 ± 0.7, 13.0 ± 0.7
C#CC(O)(O)OC → C#CC(=O)O.CO: 39.1 ± 0.3, 0.4 ± 0.3
CONCOC#CCl → CO.N=COC#CCl: 64.3 ± 0.6, -24.1 ± 0.6
CO[C@@H](C)[C@H](P)[SiH2]C → C=CC(P)[SiH2]C.CO: 68.2 ± 0.6, 18.5 ± 0.6
C=C(OC)C(F)(NO)N(C)C → C#CC(F)(NO)N(C)C.CO: 84.9 ± 0.8, 41.8 ± 0.8
CC[SiH2]CC(C)(O)CO → CC[SiH2]CC(C)=O.CO: 91.3 ± 0.6, 10.8 ± 0.6
CO[C@@H](N)[C@H](F)CCCl → CO.N=CC(F)CCCl: 59.8 ± 0.6, 18.8 ± 0.6
COC(C)CC(=N)C#N → C=CCC(=N)C#N.CO: 71.3 ± 0.6, 20.3 ± 0.6